Easiest reactions found, calculated (gas phase, no zero-point energy; reactants and products apart; closed-shell steps only)

CN1CCC(O)(P)C1
→ CN1CCC(=P)C1.O: activation energy 51.1 ± 0.6 kcal/mol; reaction energy 11.2 ± 0.6 kcal/mol
→ CN1CC=C(P)C1.O: activation energy 69.5 ± 0.6 kcal/mol; reaction energy 13.0 ± 0.6 kcal/mol
→ CN1C=C(P)CC1.O: activation energy 70.0 ± 0.6 kcal/mol; reaction energy 7.7 ± 0.6 kcal/mol
→ CCN(C)CC(=O)P: activation energy 85.5 ± 0.6 kcal/mol; reaction energy 5.1 ± 0.6 kcal/mol

---

CC(=C=C1CC1)C(C)(N)F
→ CC(=N)C(C)=C=C1CC1.F: activation energy 37.2 ± 0.8 kcal/mol; reaction energy 10.4 ± 0.7 kcal/mol
→ C=C(F)C(C)=C=C1CC1.N: activation energy 76.9 ± 0.7 kcal/mol; reaction energy 21.9 ± 0.7 kcal/mol
→ CC(=N)F.CC=C=C1CC1: activation energy 94.2 ± 0.7 kcal/mol; reaction energy 18.2 ± 0.7 kcal/mol
→ CCC1=C=C(C)C(N)(F)C1: activation energy 96.0 ± 0.7 kcal/mol; reaction energy 12.5 ± 0.7 kcal/mol

---

CC[C@@H](O)[C@H](O)/N=C/S
→ CC[C@@H](O)[C@H](O)NC=S: activation energy 29.7 ± 0.7 kcal/mol; reaction energy -10.5 ± 0.6 kcal/mol
→ CCC=O.O/C=N\CS: activation energy 55.5 ± 0.6 kcal/mol; reaction energy 13.0 ± 0.6 kcal/mol
→ CCC(O)C=O.N=CS: activation energy 79.1 ± 0.6 kcal/mol; reaction energy 14.9 ± 0.6 kcal/mol

---

O=C1COCSS1
→ OC(=S)COC=S: activation energy 62.4 ± 0.5 kcal/mol; reaction energy 6.0 ± 0.5 kcal/mol
→ O=C=COCSS: activation energy 67.6 ± 0.5 kcal/mol; reaction energy 33.1 ± 0.5 kcal/mol
→ C=S.O=C1COS1: activation energy 68.7 ± 0.5 kcal/mol; reaction energy 50.0 ± 0.5 kcal/mol
→ OC1=COCSS1: activation energy 71.4 ± 0.5 kcal/mol; reaction energy 12.7 ± 0.5 kcal/mol

---

C=C=C=C1CNC(F)C1=S
→ C=C=C=C1CN=CC1=S.F: activation energy 40.5 ± 0.7 kcal/mol; reaction energy 5.5 ± 0.7 kcal/mol
→ CC#CC1=CNC(F)C1=S: activation energy 62.9 ± 0.7 kcal/mol; reaction energy -18.2 ± 0.7 kcal/mol
→ FC1NCC(C2=C=C2)=C1S: activation energy 73.3 ± 0.7 kcal/mol; reaction energy 29.4 ± 0.7 kcal/mol

---

CC(O)=C=C1[C@@H](P)CC[Si@@H]1C
→ C[C@H](O)C#C[Si@@H](C)CCC=P: activation energy 40.0 ± 0.8 kcal/mol; reaction energy 13.2 ± 0.8 kcal/mol
→ C[SiH2]CCC(P)C#CC(C)=O: activation energy 66.4 ± 0.8 kcal/mol; reaction energy 14.9 ± 0.8 kcal/mol
→ C=C=C=C1[C@@H](P)CC[Si@@H]1C.O: activation energy 80.9 ± 0.8 kcal/mol; reaction energy 23.4 ± 0.8 kcal/mol
→ CC#CC1=[Si](C)CCC1P.O: activation energy 83.6 ± 0.8 kcal/mol; reaction energy 32.6 ± 0.8 kcal/mol
→ CC[SiH](C)C(=C=C(C)O)C=P: activation energy 89.4 ± 0.8 kcal/mol; reaction energy 13.8 ± 0.8 kcal/mol
→ C[C@@H](O)P[C@@H]1C#C[Si@@H](C)CC1: activation energy 90.0 ± 0.8 kcal/mol; reaction energy 17.8 ± 0.8 kcal/mol
→ C.C[Si@H]1CC[C@H](P)C1=C=C=O: activation energy 94.3 ± 0.8 kcal/mol; reaction energy 16.4 ± 0.8 kcal/mol

---

C=NC(C)(Cl)OC(C)C
→ C/N=C(/C)Cl.CC(C)=O: activation energy 43.0 ± 0.6 kcal/mol; reaction energy -0.8 ± 0.6 kcal/mol
→ C=NC(C)=O.CC(C)Cl: activation energy 53.1 ± 0.7 kcal/mol; reaction energy 1.6 ± 0.6 kcal/mol
→ C=NC(C)C.CC(=O)Cl: activation energy 66.0 ± 0.7 kcal/mol; reaction energy 2.6 ± 0.6 kcal/mol
→ C=CC.C=NC(C)(O)Cl: activation energy 66.2 ± 0.6 kcal/mol; reaction energy 19.0 ± 0.6 kcal/mol
→ CC/N=C(/C)Cl.CC=O: activation energy 85.5 ± 0.6 kcal/mol; reaction energy 4.4 ± 0.6 kcal/mol
→ C[C@@H]1CCN[C@](C)(Cl)O1: activation energy 92.6 ± 0.7 kcal/mol; reaction energy -14.2 ± 0.6 kcal/mol

---

CSC(C)=C=C(C)O
→ CC#CC(C)=O.CS: activation energy 42.5 ± 0.6 kcal/mol; reaction energy 15.0 ± 0.6 kcal/mol
→ CS/C(C)=C\C(C)=O: activation energy 43.9 ± 0.6 kcal/mol; reaction energy -21.1 ± 0.6 kcal/mol
→ C=S.CC#CC(C)O: activation energy 47.5 ± 0.6 kcal/mol; reaction energy 33.3 ± 0.6 kcal/mol
→ C=C(O)C#CC.CS: activation energy 60.0 ± 0.6 kcal/mol; reaction energy 25.1 ± 0.6 kcal/mol
→ C=C=C=C(C)SC.O: activation energy 77.8 ± 0.6 kcal/mol; reaction energy 23.0 ± 0.6 kcal/mol
→ C.CSC#CC(C)=O: activation energy 84.1 ± 0.6 kcal/mol; reaction energy 13.4 ± 0.6 kcal/mol
→ C.CSC(C)=C=C=O: activation energy 91.3 ± 0.6 kcal/mol; reaction energy 12.9 ± 0.6 kcal/mol

---

Br[C@@H]1S[C@@H]2C[C@H]12.O=C/C=N/O
→ O=C/C=N/O[C@@H]1C[C@@H]1[C@@H](S)Br: activation energy 66.7 ± 0.8 kcal/mol; reaction energy -14.1 ± 0.8 kcal/mol

---

CC1=CCC1(C)N=C=N
→ CC1=C(C)C(NC#N)C1: activation energy 34.4 ± 0.7 kcal/mol; reaction energy -5.5 ± 0.6 kcal/mol
→ C=C/C(C)=C(\C)N=C=N: activation energy 34.9 ± 0.7 kcal/mol; reaction energy -10.2 ± 0.7 kcal/mol
→ C=C=CC/C(C)=N/C=N: activation energy 61.4 ± 0.6 kcal/mol; reaction energy 12.3 ± 0.7 kcal/mol
→ CC1=CC=C1C.N#CN: activation energy 63.3 ± 0.6 kcal/mol; reaction energy 50.1 ± 0.6 kcal/mol
→ CC1=CCC1(C)NC#N: activation energy 78.7 ± 0.8 kcal/mol; reaction energy -4.5 ± 0.6 kcal/mol

---

C=C/C(=C\SC)NCO
→ C=CC(=N)CSC.C=O: activation energy 44.4 ± 0.6 kcal/mol; reaction energy 16.1 ± 0.6 kcal/mol
→ CSC1CC=C1NCO: activation energy 46.5 ± 0.6 kcal/mol; reaction energy 6.3 ± 0.6 kcal/mol
→ C=C/C(N)=C\SC.C=O: activation energy 47.7 ± 0.6 kcal/mol; reaction energy 18.9 ± 0.6 kcal/mol
→ C=C/C(=C\SC)N=C.O: activation energy 60.7 ± 0.6 kcal/mol; reaction energy 13.5 ± 0.6 kcal/mol
→ CC/C=C(\C=S)NCO: activation energy 62.3 ± 0.6 kcal/mol; reaction energy -5.5 ± 0.6 kcal/mol
→ C=C/C(CSC)=N\CO: activation energy 65.0 ± 0.6 kcal/mol; reaction energy 1.1 ± 0.6 kcal/mol

---

CC(=S)SC1CC1
→ C=CCSC(C)=S: activation energy 51.5 ± 0.5 kcal/mol; reaction energy -6.2 ± 0.5 kcal/mol
→ C=C(S)SC1CC1: activation energy 59.6 ± 0.5 kcal/mol; reaction energy 10.9 ± 0.5 kcal/mol
→ C1=CC1.CC(=S)S: activation energy 65.0 ± 0.5 kcal/mol; reaction energy 52.7 ± 0.5 kcal/mol
→ C=CCC1(C)SS1: activation energy 67.9 ± 0.5 kcal/mol; reaction energy -4.9 ± 0.5 kcal/mol
→ C/C=C/SC(C)=S: activation energy 68.8 ± 2.1 kcal/mol; reaction energy -7.7 ± 0.5 kcal/mol
→ CC(=S)CCC=S: activation energy 70.5 ± 0.6 kcal/mol; reaction energy -0.6 ± 0.5 kcal/mol
→ C[C]SSC1CC1: activation energy 73.8 ± 2.1 kcal/mol; reaction energy 43.5 ± 0.5 kcal/mol